Isomers, calculated energies in kcal/mol (gas phase, no zero-point energy; best shapes found; machine-learned potential)

C=C(N)/C(N)=C(\OC)SC < C=C(N)C(=N)C(OC)SC < COC1(SC)CC(N)=C1N
0, 2 ± 1, 7 ± 1

---

CCC/C=C(\Cl)C(C)=S < C=C1S[C@@H](CCC)[C@@H]1Cl < C=C(S)/C(Cl)=C/CCC < CCCC1CC(S)=C1Cl < CCCC/C(Cl)=C1/CS1
0, 1 ± 1, 5 ± 1, 8 ± 1, 11 ± 1

---

C[C@@]1(O)COC[C@H]1N ≈ C=C(N)C(C)(O)CO < COCC(N)C(C)=O < CC(=O)COCCN < COCC(C)(O)C=N
0, 0, 4 ± 1, 6 ± 1, 12 ± 1

---

N=C(Cl)C1=NC=CC1 < N=CC1=NC=C(Cl)C1 < N=C=C1CC(Cl)C=N1 < Cl[C@@H]1C=N[C@]2(C=N2)C1 < [NH+]#CC1=CC(Cl)C[N-]1 < N=C1C2=N[C@@H]1[C@@H](Cl)C2
0, 4 ± 1, 18 ± 1, 31 ± 1, 64 ± 2, 95 ± 2

---

COC1=COCCOC1=O < C=COC(=O)/C(=C\O)OC < C=COC(=O)C(C=O)OC
0, 1 ± 1, 3 ± 1

---

C=CN1CC=C(C(C)=O)C1=C < C=CC1(C(C)=O)CC=NC1=C < C=C1/C(=C(\C)[O-])C=C/[N+]1=C\C < CC(=O)C1=CC[N+]2=CCC[C-]12 < C=C1/C(=C(/C)[O-])C2CC=[N+]1C2
0, 1 ± 1, 18 ± 2, 20 ± 1, 57 ± 2

---

C=C(C(=N)ON)C(C)O < C=CC(=C)C(N)(O)ON < C=C1[C@@H](C)O[C@]1(N)ON
0, 7 ± 1, 16 ± 1

---

CSC1C(=O)C(C)=C1C < C/C(C=O)=C(\C)C1CS1 < CS/C=C(\C)C(C)=C=O < CS[C@@H]1[C@]2(C)C(=O)[C@]12C < CSC/C(C)=C1\CC1=O
0, 2 ± 1, 4 ± 1, 26 ± 1, 33 ± 1

---

CN1[SiH2]NCC1O < C=NC(CN)O[SiH3] < OC1CN([SiH3])CN1 < C=NC(O)CN[SiH3]
0, 23 ± 1, 26 ± 1, 31 ± 1

---

CN1CN=CCC1F < CN1CNCC=C1F < C=NCC/C(F)=N/C < C=NC/C=C(\F)NC < C=NCN(C)C(=C)F < C=N[C@@H]1C[C@@]1(F)NC < [CH]NCC/C(F)=N/C
0, 9 ± 1, 10 ± 1, 22 ± 1, 25 ± 1, 30 ± 1, 47 ± 1